Calculated start, saddle point and product (gas phase, electronic energies; from a machine-learned potential, ±0.6 kcal/mol)

C[C@H](Cl)N(C)[C@@](C)(O)F → C/C=N\C.CC(=O)F.Cl

Start (Å)
C -0.928 0.509 2.288
C -0.590 0.899 0.870
Cl -2.270 1.220 0.020
N 0.189 -0.037 0.175
C -0.307 -1.410 0.208
C 0.681 0.371 -1.137
C 1.962 -0.322 -1.526
O -0.237 0.195 -2.148
F 0.971 1.720 -1.023
H -0.006 0.293 2.827
H -1.441 1.336 2.772
H -1.578 -0.360 2.322
H -0.139 1.877 0.810
H -0.242 -1.796 1.221
H -1.341 -1.475 -0.137
H 0.306 -2.033 -0.431
H 2.304 0.114 -2.461
H 2.705 -0.163 -0.751
H 1.807 -1.386 -1.679
H -1.074 0.585 -1.860

Saddle point (Å), 19.5 kcal/mol above the start
C -0.672 0.477 2.461
C 0.050 0.720 1.185
Cl -2.785 1.128 -0.628
N 0.212 -0.113 0.237
C -0.350 -1.456 0.283
C 0.610 0.445 -1.457
C 1.905 -0.256 -1.760
O -0.417 0.235 -2.103
F 0.886 1.767 -1.131
H 0.032 0.513 3.293
H -1.390 1.283 2.607
H -1.198 -0.471 2.475
H 0.464 1.707 1.013
H 0.000 -1.987 1.164
H -1.438 -1.402 0.289
H -0.040 -1.987 -0.611
H 2.242 0.092 -2.734
H 2.659 -0.027 -1.013
H 1.742 -1.328 -1.817
H -1.736 0.796 -1.394

Product (Å), +12.9 kcal/mol from the start
C -0.671 0.529 2.601
C 0.286 0.554 1.450
Cl -2.922 1.071 -0.336
N 0.510 -0.350 0.583
C -0.244 -1.597 0.665
C 0.530 0.559 -2.071
C 1.853 -0.057 -2.347
O -0.554 0.113 -2.265
F 0.659 1.803 -1.581
H -0.133 0.721 3.530
H -1.398 1.331 2.474
H -1.206 -0.411 2.689
H 0.860 1.472 1.336
H -0.038 -2.128 1.596
H -1.318 -1.419 0.596
H 0.048 -2.237 -0.163
H 2.409 0.576 -3.036
H 2.394 -0.115 -1.406
H 1.713 -1.045 -2.766
H -2.004 0.766 -1.189

Changing bonds at start, saddle and product (Å; atoms numbered as listed): C2–Cl3 1.91, 3.39, 3.71; N4–C6 1.46, 1.83, 2.81; O8–H20 0.97, 1.60, 1.92; Cl3–H20 2.32, 1.34, 1.29